Calculated reaction path (gas phase, electronic energies; ±2 kJ/mol)

CBCO/C=C(\C)O → CBCOCC(C)=O ([1,3] hydrogen shift)

19
reactant, positions in Å
C -2.35 -0.20 -1.95
B -0.91 0.14 -2.41
C 0.34 -0.00 -1.49
O 0.02 -0.47 -0.18
C 1.13 -0.63 0.60
C 1.19 -0.15 1.85
C 0.14 0.67 2.50
O 2.26 -0.38 2.67
H -2.75 0.73 -1.52
H -3.03 -0.48 -2.75
H -2.39 -0.93 -1.15
H -0.70 0.58 -3.51
H 1.05 -0.68 -1.98
H 0.87 0.96 -1.42
H 1.94 -1.21 0.17
H -0.27 0.14 3.36
H 0.57 1.60 2.87
H -0.66 0.89 1.80
H 2.89 -0.95 2.22

19
transition state, 242 kJ/mol above the reactant
C -2.30 -0.54 -1.83
B -0.90 -0.13 -2.37
C 0.38 -0.13 -1.48
O 0.15 -0.63 -0.17
C 1.25 -0.58 0.67
C 1.14 0.03 1.95
C 0.19 1.06 2.44
O 2.02 -0.51 2.72
H -2.70 0.37 -1.36
H -3.01 -0.83 -2.59
H -2.24 -1.28 -1.03
H -0.75 0.27 -3.48
H 1.16 -0.72 -1.97
H 0.78 0.89 -1.44
H 2.19 -0.31 0.19
H -0.34 0.70 3.32
H 0.77 1.93 2.74
H -0.51 1.33 1.66
H 2.05 -1.31 1.70

19
product, -48 kJ/mol relative to the reactant
C -2.07 0.47 -1.78
B -0.64 0.29 -2.35
C 0.61 -0.04 -1.47
O 0.29 -0.18 -0.09
C 1.42 -0.50 0.68
C 1.08 -0.53 2.16
C -0.27 -0.02 2.57
O 1.90 -0.94 2.94
H -2.20 1.55 -1.66
H -2.85 0.15 -2.47
H -2.21 0.02 -0.80
H -0.42 0.45 -3.52
H 1.08 -0.96 -1.85
H 1.37 0.74 -1.61
H 2.21 0.26 0.55
H -0.36 -0.07 3.65
H -0.40 1.01 2.23
H -1.05 -0.60 2.09
H 1.84 -1.47 0.40

Changing bonds at start, saddle and product (Å; atoms numbered as listed): O8–H19 0.96, 1.30, 2.59; C5–H19 2.41, 1.49, 1.10


[O-]C1=COC[NH+]=C1 → C=[NH+]/C=C(/[O-])C=O (ring opening)

12
reactant, positions in Å
O 2.49 -0.47 -0.71
C 1.31 -0.32 -0.36
C 0.30 0.40 -1.08
N -0.84 0.82 -0.47
C -0.87 0.52 0.93
O -0.59 -0.86 1.11
C 0.59 -1.18 0.54
H 0.38 0.52 -2.15
H -1.70 0.80 -0.99
H -1.85 0.71 1.35
H -0.08 1.09 1.42
H 0.86 -2.21 0.67

12
transition state, 51 kJ/mol above the reactant
O 2.42 -0.66 -0.68
C 1.23 -0.39 -0.40
C 0.35 0.47 -1.09
N -0.89 0.77 -0.49
C -0.95 0.75 0.83
O -0.41 -0.97 1.35
C 0.54 -1.26 0.59
H 0.57 0.89 -2.05
H -1.74 0.60 -1.01
H -1.93 0.74 1.29
H -0.12 1.19 1.35
H 0.91 -2.29 0.60

12
product, -4 kJ/mol relative to the reactant
O 2.18 -0.86 -1.18
C 1.20 -0.56 -0.49
C 0.22 0.34 -1.00
N -0.94 0.83 -0.46
C -1.58 0.74 0.68
O 0.49 -0.95 1.82
C 1.18 -1.23 0.87
H 0.40 0.68 -2.00
H -1.42 1.41 -1.14
H -2.51 1.27 0.75
H -1.16 0.16 1.49
H 1.95 -2.01 0.92

Changing bonds at start, saddle and product (Å; atoms numbered as listed): C5–O6 1.42, 1.88, 2.90


C#CC1(CSC)CCOC1 → C=C1[C@H]2OCC[C@@]12CSC

22
reactant, positions in Å
C 1.41 -0.74 -2.74
C 0.78 -0.63 -1.72
C -0.03 -0.51 -0.51
C -0.18 0.96 -0.10
S 1.40 1.74 0.29
C 0.75 3.27 0.99
C 0.50 -1.37 0.67
C -0.71 -2.22 1.08
O -1.84 -1.53 0.56
C -1.44 -1.10 -0.71
H 1.98 -0.83 -3.63
H -0.66 1.52 -0.91
H -0.83 1.01 0.78
H 0.15 3.07 1.87
H 0.17 3.81 0.24
H 1.61 3.88 1.27
H 0.82 -0.72 1.49
H 1.35 -1.98 0.37
H -0.84 -2.33 2.15
H -0.65 -3.21 0.62
H -1.38 -1.95 -1.41
H -2.16 -0.37 -1.08

22
transition state, 347 kJ/mol above the reactant
C 0.17 -1.42 -2.37
C 0.91 -0.74 -1.49
C 0.03 -0.37 -0.34
C -0.07 1.14 -0.11
S 1.55 1.78 0.36
C 1.01 3.39 0.96
C 0.41 -1.15 0.94
C -0.41 -2.41 0.81
O -1.69 -1.90 0.23
C -1.41 -0.91 -0.52
H 0.44 -1.87 -3.31
H -0.40 1.62 -1.03
H -0.77 1.38 0.69
H 0.31 3.30 1.79
H 0.56 3.97 0.16
H 1.90 3.92 1.31
H 0.15 -0.61 1.85
H 1.48 -1.36 0.94
H -0.69 -2.92 1.72
H -0.01 -3.10 0.06
H -0.96 -1.56 -2.15
H -2.27 -0.40 -0.95

22
product, 12 kJ/mol relative to the reactant
C 0.26 -1.14 -2.43
C -0.35 -0.96 -1.27
C -0.31 -0.33 0.06
C -0.17 1.16 0.21
S 1.59 1.60 0.13
C 1.44 3.38 0.36
C 0.14 -1.24 1.19
C -0.62 -2.53 0.91
O -1.86 -2.15 0.30
C -1.58 -1.01 -0.46
H 1.27 -0.79 -2.59
H -0.69 1.67 -0.60
H -0.57 1.49 1.17
H 0.93 3.61 1.29
H 0.90 3.83 -0.48
H 2.44 3.79 0.39
H -0.17 -0.80 2.14
H 1.21 -1.40 1.22
H -0.86 -3.11 1.80
H -0.05 -3.16 0.22
H -0.24 -1.65 -3.25
H -2.47 -0.47 -0.75

Changing bonds at start, saddle and product (Å; atoms numbered as listed): C10–H21 1.10, 1.82, 3.15; C1–H21 3.32, 1.16, 1.08; C2–C10 2.48, 2.52, 1.47